Isomers by computed energy, eV (electronic energies, gas phase; best shapes found; ±0.02 eV)

isomer,energy
C=CC(=N)C(=O)F,0.00
O=C(F)C1=CCN1,0.71
O/C(F)=C1/C=CN1,1.86

isomer,energy
C/C(N)=C(/Cl)[C]F,0.00
C/C(N)=C(/F)[C]Cl,0.10
C/C(N)=C(\F)[C]Cl,0.17
CC1(N)C(F)=C1Cl,0.36